Isomers, calculated energies in kcal/mol (gas phase, electronic energies; best shapes found; machine-learned potential)

isomer,energy
C/N=C1/NC(=N)C=C1N,0.0
CNC(=N)/C(N)=C\C#N,2.8 ± 0.6
C/N=C(N)\C(N)=C/C#N,5.6 ± 0.6
C/N=C1/NC1(N)CC#N,38.1 ± 0.6
C/N=C(/N)C(N)=C=C=N,42.0 ± 0.6

isomer,energy
C[Si]1(C)N=CC/C1=C\O,0.0
C[SiH](C)C(C=O)CC#N,9.6 ± 0.6
C[SiH](C)/C(=C/O)CC#N,15.7 ± 0.6
C[SiH](C)/C(=C/O)C1C=N1,55.4 ± 0.6

isomer,energy
COc1ccc(-c2cccc([O-])c2)cc1,0.0
COc1ccc(-c2[c-]c(O)ccc2)cc1,35.0 ± 0.6
COc1ccc(-c2c[c-]cc(O)c2)cc1,48.5 ± 0.6

isomer,energy
CC1=C2SCN=C2OC1,0.0
C=NC1=C(S)C(=C)CO1,25.7 ± 0.6
C=C1CO/C(=N/C)C1=S,26.1 ± 0.6
C=C(C=O)C(S)=C=NC,36.2 ± 0.6

isomer,energy
O=CC1SCC=C1O,0.0
O/C=C1/SCC=C1O,3.1 ± 0.6
O=C1[C@H]2CS[C@@H]1[C@H]2O,13.0 ± 0.6
C=C[C@@]1(O)S[C@@H]1C=O,17.3 ± 0.6
O[C@@H]1[C@@H]2SC=C[C@]12O,18.2 ± 0.6
O=C=CCS/C=C/O,21.7 ± 0.6

isomer,energy
CC1=C2OCCC2(F)CC1,0.0
C=C[C@@]1(F)CC[C@H](C)C1=O,0.5 ± 0.7
C[C@@H]1[C@@]2(F)CC[C@]1(C)C2=O,6.9 ± 0.7

isomer,energy
CN1OSN=C1C(C)(C)CN,0.0
CC1(C)CNSNC1(C)N=O,2.7 ± 2.1
CC(C)(CN)C(C)(N=O)N=S,27.7 ± 2.1

isomer,energy
CCCOC(N)=O,0.0
NC1(O)CCCO1,15.6 ± 0.5
CCCOC(=N)O,19.4 ± 0.5
C[C@@H]1CO[C@]1(N)O,30.9 ± 0.5

isomer,energy
NC(=O)C(=O)CCCF,0.0
NC1(F)OCCCC1=O,6.3 ± 0.6
C=CCC(=O)C(N)(O)F,16.6 ± 0.6
N=C(F)C(=O)CCCO,22.1 ± 0.7
N/C(F)=C(/O)CCC=O,26.6 ± 0.7
N/C(F)=C(\O)CCC=O,26.9 ± 0.7

isomer,energy
C/C=C1/CC=COC1=O,0.0
C=CC1=C(O)OC=CC1,14.4 ± 0.4
C=CC1=CC[C@@H]2O[C@]12O,28.9 ± 0.4